Calculated reaction energies (gas phase, no zero-point energy; reactants and products apart; closed-shell steps only; machine-learned potential)

**C=N[Si](C)(C)Cl.N#C[N+]1=C=CN=C1[O-]**

| product | reaction energy (kJ/mol) | kind |
|---|---|---|
| C=N[Si@@](C)(Cl)N1C(=O)N(C#N)[C][C@@H]1C | -229 ± 4 |  |

---

**C=C(NN)OC(=C)C(=N)CC**

| product | reaction energy (kJ/mol) | kind |
|---|---|---|
| C=C=NN.CCC(=N)C(C)=O | 47 ± 3 |  |
| CC/C([NH-])=C1/CC/C(=[NH+]\N)O1 | 99 ± 3 | ring closure (ring of 5) |
| C=C(O)C(=N)CC.C=C=NN | 70 ± 3 |  |

---

**C[C@@H]1[C@H](C)CCC(=O)[C@H]1C**

| product | reaction energy (kJ/mol) | kind |
|---|---|---|
| C=CC(C)CC/C(O)=C\C | 140 ± 2 |  |
| C=C(C)[C@@H](C)[C@H](C)C(=C)O | 131 ± 2 |  |

---

**CC(C)(F)CCC(N)O**

| product | reaction energy (kJ/mol) | kind |
|---|---|---|
| CC(C)(F)CCC=O.N | 42 ± 3 | loss of ammonia |
| CC(C)(F)CCC=N.O | 55 ± 3 | loss of water |
| CC(C)(F)C/C=C\N.O | 53 ± 3 | loss of water |
| C=C(C)CCC(N)O.F | 76 ± 3 | loss of hydrogen fluoride |
| CCC(C)(C)F.N=CO | 44 ± 3 |  |
| CC(C)(F)CC(N)CO | 23 ± 3 |  |

---

**CN1C=C(O)O1.S=C=CC(=S)Br**

| product | reaction energy (kJ/mol) | kind |
|---|---|---|
| CN1OC(=O)[C@@H]1[C@](S)(Br)C=C=S | -192 ± 4 | addition |
| CN1O[C@@]2(O)C(=S)C=C(Br)S[C@@H]12 | -220 ± 4 | [4+2] cycloaddition |

---

**CCCCC(CC)PC**

| product | reaction energy (kJ/mol) | kind |
|---|---|---|
| CC/C=P/C.CCCC | 83 ± 3 |  |
| C.CCC[C@@H]1P[C@H]1CC | 68 ± 3 | loss of methane |
| CC.CCC1CCP1C | 59 ± 3 | loss of ethane |

---

**C[BH2-][O+]1CC1CC=O**

| product | reaction energy (kJ/mol) | kind |
|---|---|---|
| CBOCCCC=O | -272 ± 2 |  |
| CBOC(C)CC=O | -281 ± 2 |  |

---

**S=C1CN2C=C(O1)O2.SNC1=CCC1**

| product | reaction energy (kJ/mol) | kind |
|---|---|---|
| S/N=C1\CC[C@@H]1[C@@]1(S)CN2C=C(O2)O1 | -120 ± 4 | addition |
| SNC1=CC[C@@H]1S[C@@H]1CN2C=C(O1)O2 | -75 ± 4 | addition |

---

**N[C@@H]1[C@H]2ON12**

| product | reaction energy (kJ/mol) | kind |
|---|---|---|
| N/C=N\C=O | -375 ± 1 |  |
| NC1[C]N1O | 102 ± 1 |  |

---

**C=C[C@@H](C)[C@H](C)C1=NNCC1**

| product | reaction energy (kJ/mol) | kind |
|---|---|---|
| C=C[C@@H](C)[C@H](C)C1=[NH+][N-]CC1 | 112 ± 3 | [1,2] hydrogen shift |
| C=CC(C)C(C)=C=NNCC | 132 ± 3 |  |

---

**CB(N)O**

| product | reaction energy (kJ/mol) | kind |
|---|---|---|
| C.NB=O | 94 ± 1 | loss of methane |
| C.N=BO | 184 ± 1 | loss of methane |
| NB1CO1.[H][H] | 289 ± 1 | loss of hydrogen |

---

**C[C@@]1(CNN)N[C@H](S)O1**

| product | reaction energy (kJ/mol) | kind |
|---|---|---|
| CC(O)(CNN)NC=S | -98 ± 3 |  |